Calculated reactions, lowest barriers found (gas phase, no zero-point energy; products apart, ions in contact; closed-shell steps only; from a machine-learned potential)

# CC[C@H](O)[C@@H](CCl)OP
1. CCC(O)/C=C/Cl.OP; barrier 278 ± 3 kJ/mol; ΔE = 76 ± 3 kJ/mol
2. CC[C@H](O)[C@@H](C)[O+]=P.[Cl-]; barrier 302 ± 3 kJ/mol; ΔE = 246 ± 9 kJ/mol  (loss of chloride)
3. CC[C@H](O)C[C@@H](Cl)OP; barrier 306 ± 3 kJ/mol; ΔE = -15 ± 3 kJ/mol
4. CC/C(O)=C/CCl.OP; barrier 318 ± 3 kJ/mol; ΔE = 44 ± 3 kJ/mol


# O=C(P)C1=CCCNC1
1. OC(=P)C1=CCCNC1; barrier 187 ± 3 kJ/mol; ΔE = 18 ± 3 kJ/mol  ([1,3] hydrogen shift)
2. O=C1P[C@H]2CCNC[C@H]12; barrier 258 ± 9 kJ/mol; ΔE = 11 ± 3 kJ/mol
3. C1=C(C2OP2)CNCC1; barrier 283 ± 9 kJ/mol; ΔE = 36 ± 3 kJ/mol
4. C=NCC/C=C/C(=O)P; barrier 463 ± 3 kJ/mol; ΔE = 74 ± 3 kJ/mol


# C=C/C(N)=N/C=C/O
1. C=CC(=N)/N=C\CO; barrier 150 ± 2 kJ/mol; ΔE = 18 ± 2 kJ/mol  ([1,5] hydrogen shift)


# N=CSN=C=O
1. N#CO.N=C=S; barrier 267 ± 2 kJ/mol; ΔE = 50 ± 2 kJ/mol
2. C#N.O=CN=S; barrier 278 ± 9 kJ/mol; ΔE = 198 ± 9 kJ/mol  (loss of hydrogen cyanide)
3. N=C=O.N=C=S; barrier 307 ± 9 kJ/mol; ΔE = -53 ± 2 kJ/mol  (loss of isocyanic acid)
4. N#COSC=N; barrier 343 ± 3 kJ/mol; ΔE = 141 ± 2 kJ/mol  ([1,3] shift of a group)


# C=C(C)C(Cl)(C#CBr)CO
1. C=C(C)C(Cl)=C=CBr.C=O; barrier 181 ± 3 kJ/mol; ΔE = 42 ± 3 kJ/mol  (loss of formaldehyde)
2. C=C(C)/C(C#CBr)=C/O.Cl; barrier 197 ± 3 kJ/mol; ΔE = 10 ± 3 kJ/mol  (loss of hydrogen chloride)
3. C[C@H]1COC[C@@]1(Cl)C#CBr; barrier 319 ± 3 kJ/mol; ΔE = -33 ± 3 kJ/mol
4. C=C(C)C1(Cl)COC=C1Br; barrier 330 ± 3 kJ/mol; ΔE = -129 ± 3 kJ/mol


# CCC(=C=O)OC(C)=O
1. CC(=O)OC1(C=O)CC1; barrier 222 ± 2 kJ/mol; ΔE = -19 ± 2 kJ/mol
2. CC(=O)O.CC=C=C=O; barrier 248 ± 2 kJ/mol; ΔE = 66 ± 2 kJ/mol  (loss of acetic acid)
3. C/C=C1/OC(C)OC1=O; barrier 254 ± 2 kJ/mol; ΔE = -75 ± 2 kJ/mol
4. C/C=C1\OC(C)OC1=O; barrier 259 ± 2 kJ/mol; ΔE = -82 ± 2 kJ/mol
5. C=C1OC(=O)C(CC)O1; barrier 263 ± 2 kJ/mol; ΔE = -64 ± 2 kJ/mol
6. CCC1(C(C)=O)OC1=O; barrier 303 ± 2 kJ/mol; ΔE = 1 ± 2 kJ/mol
7. C=C(O)OC(=C=O)CC; barrier 315 ± 2 kJ/mol; ΔE = 107 ± 2 kJ/mol  ([1,3] hydrogen shift)


# C=C(C)[C@H](S)[C@](C)(Br)/C=C/N
1. C/C(=C/S)CC(N)/C=C(\C)Br; barrier 169 ± 3 kJ/mol; ΔE = 8 ± 3 kJ/mol  ([3,3] sigmatropic shift)
2. C=C1C[C@H](CN)[C@@](C)(Br)[C@H]1S; barrier 218 ± 9 kJ/mol; ΔE = -50 ± 3 kJ/mol
3. C=C1C[C@@H](CN)[C@@](C)(Br)[C@H]1S; barrier 221 ± 3 kJ/mol; ΔE = -52 ± 3 kJ/mol
4. C=C1C[C@@H](N)C[C@@](C)(Br)[C@H]1S; barrier 223 ± 3 kJ/mol; ΔE = -78 ± 3 kJ/mol
5. CC1(C)S[C@@H]1[C@](C)(Br)/C=C/N; barrier 225 ± 3 kJ/mol; ΔE = -26 ± 3 kJ/mol
6. CC(Br)=C=CN.CC(C)=CS; barrier 273 ± 3 kJ/mol; ΔE = 145 ± 3 kJ/mol
7. C=C(C)C=S.CC(Br)/C=C/N; barrier 323 ± 3 kJ/mol; ΔE = 68 ± 3 kJ/mol


# C[Si](C)(C=C=CN)CO
1. C[Si](C)(/C=C/C=[NH2+])C[O-]; barrier 160 ± 3 kJ/mol; ΔE = 106 ± 9 kJ/mol  ([1,5] hydrogen shift)
2. C[Si]1(C)CO/C(=C/N)C1; barrier 222 ± 3 kJ/mol; ΔE = -88 ± 3 kJ/mol
3. C[Si](C)(/C=C\C=N)CO; barrier 240 ± 3 kJ/mol; ΔE = -65 ± 3 kJ/mol  ([1,3] hydrogen shift)
4. C[Si]1(C)COC1/C=C/N; barrier 283 ± 3 kJ/mol; ΔE = -8 ± 3 kJ/mol